Isomers by computed energy, kJ/mol (gas phase, electronic energies; best shapes found; ±2 kJ/mol)

isomer,energy
Fc1ccc(CO[SiH3])cc1,0
FC1=CC2[SiH2]OCC2=CC1,40
FC1C=CC(=CO[SiH3])C=C1,98
FC1=CCC2=CC1[SiH2]OC2,189
FC1=C=CC(CO[SiH3])=CC1,313

isomer,energy
NC1(F)NC=CC1=O,0
NC1(F)N=CCC1=O,12
NC1=NC=CC1(O)F,36
NC1(F)N=CC=C1O,48
NC1(O)C=CN=C1F,83

isomer,energy
C[C@@H]1CO[C@@H](C)C1=S,0
CC1COCCC1=S,2
C[C@@H]1CO[C@H](C)C1=S,2
CC1COCC=C1S,18
C=CC(=S)C(C)CO,53
C=C[C@@H]1SOC[C@@H]1C,79
C=C[C@@]1(S)OC[C@@H]1C,101
C=C=C(S)C(C)CO,123

isomer,energy
C=CC/C=N/OC,0
C=CC/C=[N+](/C)[O-],2
C=C/C=C/N(C)O,7
CN1OC[C@@H]2C[C@@H]21,18
CN1O[C@H]2C[C@@H]1C2,42
C=CON(C)C=C,48
[CH]N(C)OCC=C,184

isomer,energy
C=N/C=C/CCO,0
C=N/C=C\CCO,4
C=NCC1CCO1,53

isomer,energy
CC1CPC1=O,0
CC1(C=O)CP1,5
C=C(C)C(=O)P,22
CC(=C=O)CP,47